Calculated reactions, lowest barriers found (gas phase, electronic energies; reactants and products apart; closed-shell steps only)

product, barrier, reaction energy (eV)

C=Cc1ccc(C(F)(F)F)cc1.O=[O+][O-]
FC(F)(F)c1ccc(C2COOO2)cc1	0.10 ± 0.05	-2.31 ± 0.05
C=C[C@]12C=CC(C(F)(F)F)=C[C@H]1OOO2	0.57 ± 0.05	-0.87 ± 0.05
C=CC1=C[C@H]2OOO[C@@]2(C(F)(F)F)C=C1	0.59 ± 0.05	-0.97 ± 0.05
OOO/C=C\c1ccc(C(F)(F)F)cc1	1.50 ± 0.10	-1.97 ± 0.05

BC.C=CSC
CBCCSC	-0.20 ± 0.02	-1.40 ± 0.02
C.CBCC=S	3.05 ± 0.02	-0.73 ± 0.02

N#Cc1ccc(/C=C\B(O)O)cc1
C=Cc1ccc(C#N)cc1.O=BO	2.90 ± 0.04	+1.14 ± 0.04

NCCCc1ccc(C(F)(F)F)cc1
FC(F)(F)C1=C[C@H]2NCCC[C@@H]2C=C1	3.34 ± 0.04	+0.80 ± 0.04

CC(C)(CN)/C(N)=C/CS
C=CC(=N)C(C)(C)CN.S	1.44 ± 0.03	+0.81 ± 0.03
CC(C)(CN)C(=N)CCS	1.75 ± 0.03	-0.05 ± 0.03
C=N.CC(C)/C(N)=C/CS	4.47 ± 0.03	+1.04 ± 0.03

C=CCc1ccccc1.NO
CC(Cc1ccccc1)ON	2.23 ± 0.03	-0.88 ± 0.03
C=CCC1(NO)C=CCC=C1	2.38 ± 0.03	+0.59 ± 0.03
C=CCC1=CC(NO)CC=C1	3.01 ± 0.03	+0.58 ± 0.03

C=CC(N)=O.CN(C)C
CN(C)CC/C=C(/N)O	2.56 ± 0.03	-0.01 ± 0.03
CN(C)C.O=C1CCN1	3.24 ± 0.03	+0.32 ± 0.03
C=CC(N)(OC)N(C)C	3.44 ± 0.03	+0.59 ± 0.03
C=CC(=O)NC.CNC	3.57 ± 0.03	+0.06 ± 0.03
CN(C)CCCC(N)=O	3.61 ± 0.03	-1.18 ± 0.03

C=C1OS1.CC(O)O
C[C@H](O)O[C@]1(C)OS1	2.19 ± 0.02	-1.52 ± 0.02